[R]CN=C=N with hydrogen chloride (addition): calculated barriers for 18 substituents R (electronic energies, gas phase; relative to separate molecules; lowest routes found; ±0.5 kcal/mol)

R = hydroxy: Cl.N=C=NCO → N/C(Cl)=N/CO

| R | barrier (kcal/mol) | reaction energy (kcal/mol) |
|---|---|---|
| hydroxy | 4.4 | -17.8 |
| methoxymethyl | 6.8 | -17.7 |
| aminomethyl | 7.6 | -18.5 |
| tert-butyl | 8.5 | -18.7 |
| H | 9.6 | -18.8 |
| vinyl | 10.3 | -18.6 |
| carboxymethyl | 10.4 | -17.9 |
| 2-furyl | 10.9 | -18.5 |
| allyl | 11.0 | -17.9 |
| dimethylphosphino | 11.1 | -20.5 |
| chloromethyl | 11.4 | -18.8 |
| dihydroxyboryl | 11.6 | -19.3 |
| 2-hydroxyethyl | 11.8 | -19.5 |
| mercapto | 12.3 | -18.9 |
| difluoromethyl | 14.0 | -19.5 |
| cyano | 14.7 | -20.1 |
| fluoro | 15.5 | -18.0 |
| chloro | 15.7 | -18.9 |